Calculated reactions and barriers (electronic energies, gas phase; products apart; closed-shell steps only; from a machine-learned potential)

[CH2:1]1[CH2:2][CH:3]1[F:4]>>[CH2:1]([CH:3]=[CH2:2])[F:4]
broken C1–C2, C3–F4; formed C1–F4
ΔE -7.0 ± 0.3 kcal/mol, activation energy 66.8 ± 2.0 kcal/mol

F[CH:2]1[CH2:1][CH2:3]1>>F[C:2]([CH3:1])=[CH2:3]
broken C1–C3, C2–H4; formed C1–H4
ΔE -13.8 ± 0.3 kcal/mol, activation energy 69.5 ± 2.0 kcal/mol

C1[CH2:1][CH:2]1[F:3]>>C1[CH:1]=[CH:2]1.[FH:3]
broken C1–H4, C2–F3; formed F3–H4
ΔE 37.2 ± 0.3 kcal/mol, activation energy 79.7 ± 0.3 kcal/mol